Easiest reactions found, calculated (electronic energies, gas phase; reactants and products apart; closed-shell steps only)

FC1(Cl)COCSC1
  FC1(CCl)COCS1   reaction energy 2.5 ± 0.6 kcal/mol; activation energy 54.5 ± 0.6 kcal/mol
  Cl.FC1=CSCOC1   reaction energy 20.7 ± 0.6 kcal/mol; activation energy 61.5 ± 0.6 kcal/mol
  Cl.FC1=COCSC1   reaction energy 19.9 ± 0.6 kcal/mol; activation energy 62.2 ± 0.6 kcal/mol
  ClC1=CSCOC1.F   reaction energy 14.0 ± 0.6 kcal/mol; activation energy 68.5 ± 0.6 kcal/mol
  ClC1=COCSC1.F   reaction energy 12.7 ± 0.6 kcal/mol; activation energy 70.2 ± 0.6 kcal/mol
  OCS/C=C(/F)CCl   reaction energy 13.7 ± 0.6 kcal/mol; activation energy 80.4 ± 0.6 kcal/mol
  CC(F)(Cl)CSC=O   reaction energy -10.7 ± 0.6 kcal/mol; activation energy 88.9 ± 2.1 kcal/mol

BCOCN=C.CC(CF)CP
  C=NCOCBF.CC(C)CP   reaction energy -54.3 ± 0.8 kcal/mol; activation energy 36.5 ± 0.9 kcal/mol
  BCOC.C=NPCC(C)CF   reaction energy -4.3 ± 0.8 kcal/mol; activation energy 84.0 ± 2.2 kcal/mol

O=C(F)NO
  F.O=C=NO   reaction energy 24.4 ± 0.3 kcal/mol; activation energy 49.9 ± 0.4 kcal/mol
  O/N=C(/O)F   reaction energy 13.9 ± 0.3 kcal/mol; activation energy 54.2 ± 0.3 kcal/mol
  O=C(O)NF   reaction energy 9.4 ± 0.3 kcal/mol; activation energy 82.9 ± 0.4 kcal/mol